[1,5] shift of a group, calculated barrier and reaction energy (electronic energies, gas phase; closed-shell steps only)

barrier, reaction energy in kcal/mol
C1=NN=C2CC2C1 → C=C1N=N[C@@H]2C[C@H]12: 19.9 ± 0.6, -20.2 ± 0.5
NCC1C=C=C=C1O → NCC1(O)C#CC=C1: 27.2 ± 0.6, -10.6 ± 0.7
OC12C=NC=C(CO1)S2 → OC1=CN=CC2(CO2)S1: 27.7 ± 0.6, -21.6 ± 0.6
O=CC(CF)=C1CC1 → C=C1COC=C1CF: 34.0 ± 0.6, -18.4 ± 0.6
CC1=CC(O)C(C)=C1Cl → CC1=C(Cl)C(C)(O)C=C1: 49.1 ± 0.6, 0.6 ± 0.6
NC1CN=C/C1=C\F → C=N/C=C1\[C@@H](N)[C@@H]1F: 64.2 ± 0.6, 41.4 ± 0.6
C=N/C(=C\CC)C(=C)F → C=C/C(=N\CC)C(=C)F: 66.8 ± 0.6, 2.4 ± 0.6
FC#C/N=C(\F)[SiH]1CC1 → FC1=C=NC(F)=[SiH]CC1: 68.3 ± 2.1, -11.2 ± 0.7
C=C(F)/C=C(\CC)CSC → C=C(/C=C(/F)CC)CSC: 74.4 ± 0.7, 1.1 ± 0.7